Isomers by computed energy, kcal/mol (gas phase, electronic energies; best shapes found; ±0.6 kcal/mol)

C=C(F)C1=NCCC1 < C#CC1(F)CCCN1 < C=C1N2CCCC12F < C=CCC1(F)N=C1C < C[C@]12[C@@H]3CCN1[C@@]32F
0.0, 21.5, 26.5, 29.6, 47.0

C=C(C/C=C\O)C(F)=S < O=CCCC1=C(F)SC1 < O=C[C@H]1C[C@]12CS[C@H]2F < O/C=C\CC1=C(F)SC1
0.0, 3.7, 4.8, 9.6